Computed reactions, easiest found (electronic energies, gas phase; products apart; closed-shell steps only; from a machine-learned potential)

product, barrier, reaction energy (kcal/mol)

CC1CCC(=O)CS1
C=C(O)CCC(C)=S	63.5 ± 0.6	24.0 ± 0.6
CC1CCC(O)=CS1	67.7 ± 0.6	8.9 ± 0.6
CC1CC=C(O)CS1	69.6 ± 0.6	10.0 ± 0.6
CC1CCC2(O)[CH-][S+]12	71.2 ± 0.6	56.7 ± 0.6
CCCCC(=O)C=S	75.4 ± 2.1	21.3 ± 0.6
C/C=C\CC(=O)CS	79.1 ± 2.1	21.1 ± 0.6
C=CC(C)SCC=O	82.5 ± 0.6	27.4 ± 0.6
CSC(C)CC=C=O	95.2 ± 0.6	25.2 ± 0.6

* * *

CCN(S)C(C)(N)OC
CCN(S)C(C)=N.CO	43.6 ± 0.6	7.9 ± 0.7
CCNS.COC(C)=N	56.7 ± 0.6	5.9 ± 0.6
C=C.COC(C)(N)NS	74.4 ± 0.6	20.3 ± 0.6
C/C(N)=N\S.CCOC	83.6 ± 0.6	7.5 ± 0.6

* * *

CCC1(NC)NC=CO1
CC/C(=N\C)N/C=C\O	15.6 ± 0.7	-3.0 ± 0.7
CCc1ncco1.CN	46.9 ± 0.6	-2.8 ± 0.6
CC/C(=N/CC=O)NC	68.0 ± 0.6	0.4 ± 0.6

* * *

C1=CNCCN=1
C=C.N#CC=N	31.1 ± 0.4	-18.9 ± 0.4
C#CN=C.C=N	41.2 ± 0.4	21.1 ± 0.4
C1#[N+][CH-]CNC1	48.1 ± 0.4	11.0 ± 0.4